Isomers, calculated energies in kJ/mol (gas phase, electronic energies; best shapes found; machine-learned potential, ±1.5 kJ/mol)

isomer,energy
CCC(=O)C(C)CCO,0
CCC1(CC)OCCO1,21
CC[C@@H]1OCCO[C@@H]1C,44
C/C=C(/CC)OCCO,86

---

isomer,energy
CC1=CC(=O)CC1C,0
CCC1=CC(=O)CC1,4
C=C(/C=C1\CO1)CC,240